Calculated reactions (gas phase, no zero-point energy; relative to separate molecules; ±0.03 eV)

reactant: NC(=[NH2+])[C:1](=S)[O-:2].N[CH:4](C#[CH:3])CF
product: NC(=[NH2+])[C:1]([S-])([OH:2])[CH:3]=C=[C:4](N)CF
bonds: broken C4–H5; formed C1–C3, O2–H5
barrier: 1.70 eV

reactant: O=C(F)C[C@@H]1CC[NH:1][C@H]1[SH:2]
product: O=C(F)C[C@@H]1CC[NH2+:1][C@H]1[S-:2]
bonds: broken S2–H3; formed N1–H3
barrier: 1.79 eV

reactant: O=C(F)C[C@H:1]1CCN[C@@H:2]1[SH:3]
product: O=C(F)C[C:1]1=[CH:2]NCC1.[SH2:3]
bonds: broken C1–H4, C2–S3; formed S3–H4
barrier: 1.97 eV

reactant: O=C(F)C[C@H:1]1CCN[C@@H:2]1[SH:3]
product: O=C(F)C[CH2:1]CCN[CH:2]=[S:3]
bonds: broken C1–C2, S3–H4; formed C1–H4
barrier: 3.11 eV

reactant: O=C(F)C[C@@H]1[C@@H](S)[NH:2]C[CH2:1]1
product: O=C(F)C[C@@H]1[C@@H](S)[NH2+:2]C[CH-:1]1
bonds: broken C1–H3; formed N2–H3
barrier: 3.34 eV

reactant: FC(=[O:1])[CH2:2][C@H]1CCN[C@@H]1S
product: F/C([OH:1])=[CH:2]/[C@H]1CCN[C@@H]1S
bonds: broken C2–H3; formed O1–H3
barrier: 3.61 eV

reactant: O=[C:1]([F:2])[CH2:3][C@H]1CCN[C@@H]1S
product: S[C@H]1NCC[C@@H]1[CH2:3][F:2].[O+]#[C-:1]
bonds: broken C1–F2, C1–C3; formed F2–C3
barrier: 4.16 eV

reactant: CC(=O)NC[C:1](S)([OH:2])[Cl:3]
product: CC(=O)NC[C:1](S)=[O:2].[ClH:3]
bonds: broken C1–Cl3, O2–H4; formed Cl3–H4
barrier: 0.96 eV

reactant: CC(=O)NC[C:1](O)([SH:2])[Cl:3]
product: CC(=O)NC[C:1](O)=[S:2].[ClH:3]
bonds: broken C1–Cl3, S2–H4; formed Cl3–H4
barrier: 1.44 eV

reactant: CC(=O)NC[C:1](Cl)([OH:2])[SH:3]
product: CC(=O)NC[C:1](Cl)=[S:3].[OH2:2]
bonds: broken C1–O2, S3–H4; formed O2–H4
barrier: 1.88 eV

reactant: CC(=O)NC[C:1](Cl)([OH:2])[SH:3]
product: CC(=O)NC[C:1](Cl)=[O:2].[SH2:3]
bonds: broken C1–S3, O2–H4; formed S3–H4
barrier: 2.02 eV

reactant: CC(=[O:1])[NH:2]CC(O)(S)Cl
product: C/C([OH:1])=[N:2]\CC(O)(S)Cl
bonds: broken N2–H3; formed O1–H3
barrier: 2.10 eV

reactant: C[C@@:1]12/C(=C\S)[C@@H:3](C=C(F)[S:4]1)[O:2]2
product: C[C:1](C(=C\S)/[CH:3]=C\C(F)=[S:4])=[O:2]
bonds: broken C1–S4, O2–C3
barrier: 0.72 eV

reactant: C[C@@:1]12O[C@@H](/C1=[CH:4]/S)[CH:2]=C(F)[S:3]2
product: C[C:1]1=C2[C@H](O1)[C@H:2](C(F)=[S:3])[C@@H:4]2S
bonds: broken C1–S3; formed C2–C4
barrier: 2.11 eV

reactant: C[C@]12O[C@H]([CH:1]=[C:2](F)S1)/[C:3]2=C/[SH:4]
product: C[C@]12O[C@@H]3[C@H:1]([C@H:2](F)S1)[C@@:3]32C=[S:4]
bonds: broken S4–H5; formed C1–C3, C2–H5
barrier: 2.30 eV

reactant: C[C@]12O[C@H](C=C(F)S1)/[C:1]2=C/[SH:2]
product: C[C@]12O[C@H](C=C(F)S1)[C@@H:1]2C=[S:2]
bonds: broken S2–H3; formed C1–H3
barrier: 2.45 eV